Computed activation energies (electronic energies, gas phase; relative to separate molecules; closed-shell steps only; from a machine-learned potential)

O=C[C@@:1]12C[Si@@H](C[CH2:2]1)C[O:3]2>>O=C[C:1]1=[CH:2]C[SiH](C[OH:3])C1
broken C1–O3, C2–H4; formed O3–H4
barrier 65 ± 1 kcal/mol

C(=[O:1])[C@:2]12CC[Si@H](C1)[CH2:3][O:4]2>>C(/[OH:1])=[C:2]1\CC[SiH]([CH:3]=[O:4])C1
broken C2–O4, C3–H5; formed O1–H5
barrier 70 ± 1 kcal/mol

O=C[C@:1]12CC[Si@H](C[O:2]1)[CH2:3]2>>O=C[C:1]1=[CH:3][SiH](C[OH:2])CC1
broken C1–O2, C3–H4; formed O2–H4
barrier 74 ± 1 kcal/mol

C1O[C@@:3]2([CH:2]=[O:1])[CH2:4][CH2:5][Si@@H:6]1[CH2:7]2>>C1O[C:3](=[CH2:7])[CH:2]([OH:1])[CH2:4][CH:5]=[SiH:6]1
broken C3–C4, C5–H8, Si6–C7; formed O1–H8, C2–C4
barrier 76 ± 1 kcal/mol

CO[C:1](N)([OH:2])[SH:3].O[C@]12C[C@H]1NN2>>CO[C:1](N)=[O:2].O[C@]12C[C@H]1NN2.[SH2:3]
broken C1–S3, O2–H4; formed S3–H4
barrier 1 ± 1 kcal/mol

C=CC(=[C:1]=C)[N:2]1C(=C)[C@@H]2[CH2:3][C@@H:4]21>>C=CC([CH:1]=C)=[N:2]C(=C)C1[CH:3]=[CH:4]1
broken N2–C4, C3–H5; formed C1–H5
barrier 50 ± 1 kcal/mol

C=C=C(C=C)N1C(=C)[C@@H:1]2[CH2:2][C@H:3]12>>C=C=C(C=C)N1C(=C)[CH2:1][C:3]1=[CH2:2]
broken C1–C2, C3–H4; formed C1–H4
barrier 63 ± 2 kcal/mol